Computed activation energies (gas phase, no zero-point energy; relative to separate molecules; from a machine-learned potential)

C=C(N)OC.NC(CCl)NS

| product | barrier (kcal/mol) |
|---|---|
| CO[C@](C)(N)N(S)[C@H](N)CCl | 36 ± 1 |
| CO[C@](C)(N)N[C@H](CCl)NS | 43 ± 1 |

---

CC1=NSSC(S)C1

| product | barrier (kcal/mol) |
|---|---|
| CC1=NS[SH+]C([S-])C1 | 40 ± 1 |
| CC1=NSC(SS)C1 | 48 ± 1 |
| CC1=[NH+]SSC([S-])C1 | 51 ± 1 |
| CC(/C=C\S)=N/SS | 53 ± 1 |
| C/C(CC=S)=N/SS | 56 ± 2 |
| C=C(C)N=S.S=CS | 59 ± 1 |
| CC1=NSSC=C1.S | 68 ± 1 |
| CC(C)=NSSC=S | 83 ± 1 |